Easiest reactions found, calculated (electronic energies, gas phase; reactants and products apart; machine-learned potential, ±0.8 kcal/mol)

Reactions of NC(O)(S)N=O.O=C(F)CS
→ F.O=NC(O)(S)NC(=O)CS: ΔE = -8.5 kcal/mol   barrier 25.1 kcal/mol
→ F.NC(S)(N=O)OC(=O)CS: ΔE = -2.1 kcal/mol   barrier 36.7 kcal/mol
Reactions of NC1=CCNO1.OC=C1CC1
→ NC1(OC=C2CC2)CCNO1: ΔE = -20.2 kcal/mol   barrier 15.0 kcal/mol
→ N=C1ONC[C@@H]1[C@H](O)C1CC1: ΔE = -43.6 kcal/mol   barrier 28.2 kcal/mol
→ N=C1ONCC1C1(CO)CC1: ΔE = -44.4 kcal/mol   barrier 32.3 kcal/mol
→ N[C@@]1([C@H](O)C2=CC2)CCNO1: ΔE = -9.9 kcal/mol   barrier 52.3 kcal/mol